[R]C=CC=C with phosphaethene (addition): computed barriers for 6 substituents R (gas phase, no zero-point energy; relative to separate molecules; lowest routes found; from a machine-learned potential, ±0.6 kcal/mol)

R = cyclopropyl: C=C/C=C/C1CC1.C=P → CPCC=C=CC1CC1

barrier relative to R = H, reaction energy (kcal/mol)
R = ethynyl, -0.2, -14.0
R = H, 0.0, -16.1
R = ethyl, +0.6, -15.8
R = cyclopropyl, +1.7, -14.6
R = carboxy, +5.0, -14.8
R = cyanomethyl, +5.6, -14.3
(R = H: 24.3 kcal/mol)